Calculated reaction energies (gas phase, electronic energies; relative to the pair in contact; products in contact; from a machine-learned potential, ±0.6 kcal/mol)

Start: CC#[O+].NCC(=O)O

| product | reaction energy (kcal/mol) |
|---|---|
| CC(=O)O.NCC#[O+] | -15.2 |